Calculated reactions (electronic energies, gas phase; closed-shell steps only; machine-learned potential)

From CC[C@@H](C)P[C@@H](C)OC
1. C/C=P\C(C)CC.CO; barrier 54 ± 1 kcal/mol
2. CC=[PH](OC)C(C)CC; barrier 67 ± 1 kcal/mol
3. C=CPC(C)CC.CO; barrier 68 ± 1 kcal/mol
4. C.CC/C=P/C(C)OC; barrier 89 ± 2 kcal/mol
5. C.CC/C=P\C(C)OC; barrier 90 ± 2 kcal/mol


From C/N=C\C(O)(Cl)SC
1. C/N=C\C(=O)SC.Cl; barrier 22 ± 1 kcal/mol
2. C=N/C=C(\O)SC.Cl; barrier 36 ± 1 kcal/mol
3. CN=C=C(O)SC.Cl; barrier 41 ± 1 kcal/mol
4. C=S.CN/C=C(\O)Cl; barrier 45 ± 1 kcal/mol
5. C=N/C=C(\O)Cl.CS; barrier 51 ± 1 kcal/mol


From [SiH3]OC1NC1=S
1. N=C(C=O)S[SiH3]; barrier 10 ± 1 kcal/mol
2. N=CC(=S)O[SiH3]; barrier 52 ± 1 kcal/mol
3. O[SiH3].S=C1C=N1; barrier 52 ± 1 kcal/mol


From C/C=C(\C)OC(C)=C=C=CN
1. CC#C/C(=C/N)C(C)C(C)=O; barrier 27 ± 1 kcal/mol
2. C/C=C(\C)OC(C)=C=CC=N; barrier 54 ± 1 kcal/mol
3. C=C=CC.CC(=O)C=C=CN; barrier 59 ± 1 kcal/mol


From C[C@@H](N)[C@H](O)CC=S
1. C=CS.CC(N)C=O; barrier 38 ± 1 kcal/mol
2. C[C@@H](N)[C@H]1C[C@H](S)O1; barrier 46 ± 1 kcal/mol
3. CC(N)/C=C/C=S.O; barrier 62 ± 1 kcal/mol
4. C[C@H]1NSCC[C@H]1O; barrier 62 ± 1 kcal/mol
5. C=CC(O)CC=S.N; barrier 75 ± 1 kcal/mol
6. C[C@@H](N)[C@H]1CCSO1; barrier 76 ± 1 kcal/mol


From C/N=C1\C(C)=C=C(C)CC1C
1. C=N[C@@]12C(=C(C)C[C@H]1C)[C@H]2C; barrier 45 ± 1 kcal/mol
2. C=NC1=C(C)C=C(C)CC1C; barrier 67 ± 1 kcal/mol
3. C.C=NC1=C=C=C(C)CC1C; barrier 95 ± 1 kcal/mol


From C=C(C)C(CC)C(=C)O
1. C=C=O.CCC=C(C)C; barrier 42 ± 1 kcal/mol
2. CC[C@@H]1C(=O)CC[C@@H]1C; barrier 67 ± 2 kcal/mol
3. CC[C@@H]1C(=O)CC[C@H]1C; barrier 67 ± 2 kcal/mol
4. C#CC(CC)C(=C)C.O; barrier 83 ± 1 kcal/mol


From C#CC/C=N/SCC
1. C#CCCN=S.C=C; barrier 59 ± 1 kcal/mol
2. C#C/C=C/NSCC; barrier 60 ± 1 kcal/mol


From C=C(O)C1C=CCC1
1. C1=CCCC1.C=C=O; barrier 48 ± 1 kcal/mol
2. CC(=O)C1C=CCC1; barrier 58 ± 1 kcal/mol
3. C#CC1C=CCC1.O; barrier 83 ± 1 kcal/mol


From CC1(CS)CC(N)=C1F
1. C=C(N)/C(F)=C(/C)CS; barrier 35 ± 1 kcal/mol
2. C=C(N)/C(F)=C(\C)CS; barrier 38 ± 1 kcal/mol
3. C=S.CC1=C(F)C(N)C1; barrier 47 ± 1 kcal/mol
4. CC1(S)CC(N)=C(F)C1; barrier 70 ± 1 kcal/mol
5. C=S.CC1CC(N)=C1F; barrier 81 ± 1 kcal/mol
6. CC(C)(CS)C(F)=C=N; barrier 97 ± 1 kcal/mol


From CCOCOC#CC(F)=S
1. CCOCSC(F)=C=C=O; barrier 29 ± 1 kcal/mol
2. CCOCC(=C=O)C(F)=S; barrier 32 ± 1 kcal/mol
3. C=C.OCOC#CC(F)=S; barrier 72 ± 1 kcal/mol


From CC(Br)CC(C)(C)F
1. Br.C/C=C/C(C)(C)F; barrier 52 ± 1 kcal/mol
2. Br.C=CCC(C)(C)F; barrier 53 ± 1 kcal/mol
3. CC(C)=CC(C)Br.F; barrier 56 ± 1 kcal/mol
4. C=C(C)CC(C)Br.F; barrier 58 ± 1 kcal/mol
5. CCC(Br)C(C)(C)F; barrier 68 ± 1 kcal/mol